Calculated reactions, lowest barriers found (gas phase, electronic energies; reactants and products apart; closed-shell steps only; machine-learned potential, ±3 kJ/mol)

Start: C#C/C(O)=C\N/N=C/S
1. C#CC(O)C=N.N#CS; activation energy 152 kJ/mol   energy change -46 kJ/mol
2. C=C=C(O)/C=N/N=C/S; activation energy 154 kJ/mol   energy change -62 kJ/mol

* * *

Start: B1C2=C1OO2.N=C=C=CO
1. N=C=C(C=O)c1[bH-]c[o+]o1; activation energy 49 kJ/mol   energy change -510 kJ/mol

* * *

Start: CSC(NO)C(C)(C)C
1. CSNC(O)C(C)(C)C; activation energy 227 kJ/mol   energy change -121 kJ/mol
2. CSC(=N)C(C)(C)C.O; activation energy 246 kJ/mol   energy change -137 kJ/mol
3. CSC([NH2+][O-])C(C)(C)C; activation energy 296 kJ/mol   energy change 84 kJ/mol

* * *

Start: C[C@@H](O)OC1=C([C@@](C)(O)S)C1
1. CC(=O)C1=C(OC(C)O)C1.S; activation energy 169 kJ/mol   energy change 31 kJ/mol
2. C=C(O[C@@H](C)O)[C@@H]1S[C@]1(C)O; activation energy 199 kJ/mol   energy change -156 kJ/mol
3. CC(O)(S)C1=C(O)C1.CC=O; activation energy 216 kJ/mol   energy change 67 kJ/mol
4. C[C@@H](O)O[C@H]1C[C@]12S[C@]2(C)O; activation energy 256 kJ/mol   energy change -81 kJ/mol

* * *

Start: CC(C)(C)[O+]=C=NC[Si](C)(C)C
1. CC[Si](C)(C)N=C=[O+]C(C)(C)C; activation energy 194 kJ/mol   energy change -118 kJ/mol
2. C=[N+](C1CC(C)(C)O1)[Si](C)(C)C; activation energy 315 kJ/mol   energy change -73 kJ/mol

* * *

Start: OC1(S)CNNC1
1. O.S=C1CNNC1; activation energy 171 kJ/mol   energy change 59 kJ/mol
2. O=C1CNNC1.S; activation energy 199 kJ/mol   energy change 53 kJ/mol
3. OC1=CNNC1.S; activation energy 272 kJ/mol   energy change 93 kJ/mol
4. O.SC1=CNNC1; activation energy 302 kJ/mol   energy change 57 kJ/mol
5. CNNCC(O)=S; activation energy 311 kJ/mol   energy change 14 kJ/mol

* * *

Start: C=C(C)C(CC)(NO)C(=C)S
1. C=C(C)C(CC)(N[O-])C(C)=[SH+]; activation energy 139 kJ/mol   energy change 110 kJ/mol
2. C=C.C=C(S)C(NO)=C(C)C; activation energy 264 kJ/mol   energy change 100 kJ/mol

* * *

Start: CC(Cl)(Br)BO.CC1(CF)CC1
1. CC1(CF)C[OH+][BH-](C(C)(Cl)Br)C1; activation energy 226 kJ/mol   energy change -2 kJ/mol